Calculated reactions (gas phase, no zero-point energy; closed-shell steps only)

Start: CC1=COC(C)CO1

| product | barrier (kJ/mol) | kind |
|---|---|---|
| C=CCOC(C)C=O | 244 ± 1 |  |
| C=CCO/C(C)=C\O | 298 ± 1 |  |
| C/C=C/OC(C)C=O | 308 ± 1 |  |
| C/C=C\OC(C)C=O | 314 ± 1 |  |

Start: C/N=C(/NSC)C(C)C

| product | barrier (kJ/mol) | kind |
|---|---|---|
| CSN(C)C(=N)C(C)C | 186 ± 3 | [1,3] shift of a group |
| CCC.CN=C=NSC | 388 ± 3 |  |

Start: C=C(C(=O)C(C)C)[C@@H]1C[C@H]1C

| product | barrier (kJ/mol) | kind |
|---|---|---|
| C=C(C)CC(=C)C(=O)C(C)C | 291 ± 9 |  |

Start: FCC1C=COC1

| product | barrier (kJ/mol) | kind |
|---|---|---|
| C=C1C=COC1.F | 272 ± 2 | loss of hydrogen fluoride |
| C/C(=C\C=O)CF | 278 ± 2 |  |
| C1=COC=CC1.F | 296 ± 2 | loss of hydrogen fluoride |
| F[C@@H]1OC[C@@H]2C[C@@H]21 | 329 ± 2 |  |
| FC[C-]1C=C[OH+]C1 | 347 ± 2 | hydrogen shift |

Start: CC[C@@H]([C@@H](C)CO)P(C)C

| product | barrier (kJ/mol) | kind |
|---|---|---|
| C=C(C)C(CC)P(C)C.O | 301 ± 3 | loss of water |
| C=O.CCC(CC)P(C)C | 392 ± 3 | loss of formaldehyde |

Start: C=C(C=O)CO/C=C/C(C)C

| product | barrier (kJ/mol) | kind |
|---|---|---|
| C=C(C=O)CC(C=O)C(C)C | 153 ± 2 | [3,3] sigmatropic shift |

Start: CCC(C)(N)C(=O)NNC

| product | barrier (kJ/mol) | kind |
|---|---|---|
| C=N.CCC(C)(N)C(=N)O | 243 ± 3 |  |
| C=C(CC)C(=O)NNC.N | 297 ± 3 | loss of ammonia |

Start: C/C(CC=N)=N\CCl

| product | barrier (kJ/mol) | kind |
|---|---|---|
| C/C(=C\C=N)NCCl | 231 ± 2 | [1,3] hydrogen shift |
| CC1(NCCl)CC=N1 | 329 ± 2 |  |

Start: C/C(Cl)=N/C(F)C=N

| product | barrier (kJ/mol) | kind |
|---|---|---|
| CC1=NC(F)C=N1.Cl | 114 ± 2 | loss of hydrogen chloride |
| C=C(Cl)N1[C@@H](N)[C@@H]1F | 217 ± 3 |  |
| C/C(Cl)=N/C(F)=C\N | 284 ± 2 | [1,3] hydrogen shift |
| C=C(Cl)NC(F)C=N | 295 ± 2 | [1,3] hydrogen shift |
| C/C(Cl)=N/C=C=N.F | 319 ± 2 | loss of hydrogen fluoride |

Start: C[C@@H]1C(=O)[C@@H]1[C@H](F)SN

| product | barrier (kJ/mol) | kind |
|---|---|---|
| C/C=C(O)/C=C(/F)SN | 175 ± 3 |  |
| C=C/C(O)=C/C(F)SN | 191 ± 3 |  |

Start: C=C1CO[C@@H]([C@H](N)O)N1

| product | barrier (kJ/mol) | kind |
|---|---|---|
| C=C1COC(C=O)N1.N | 170 ± 3 | loss of ammonia |
| C[C@]12CO[C@H](N1)[C@H](N)O2 | 189 ± 3 |  |
| C=C1COC(C=N)N1.O | 238 ± 3 | loss of water |
| C[C@]12CO[C@H](N1)[C@@H](O)N2 | 273 ± 3 |  |
| C=C(CO)/N=C/C(N)O | 290 ± 3 |  |

Start: C=COCC(=C)CO

| product | barrier (kJ/mol) | kind |
|---|---|---|
| C=C(CO)CCC=O | 123 ± 1 | [3,3] sigmatropic shift |
| C=C(C)CO.C=C=O | 215 ± 1 | loss of ketene |
| CC1C/C(=C\O)CO1 | 222 ± 1 |  |
| C=C1COCCOC1 | 293 ± 1 |  |
| C=COCC1(C)CO1 | 293 ± 1 |  |
| OCC1=COCCC1 | 296 ± 1 |  |
| C#C.C=C(CO)CO | 344 ± 1 | loss of acetylene |
| C=C1CO[C@@H](C)[C@H]1O | 364 ± 3 |  |
| CC1C=C(CO)CO1 | 386 ± 1 |  |